Addition, calculated barrier and reaction energy (electronic energies, gas phase; relative to separate molecules; closed-shell steps only)

(barrier, reaction energy; kcal/mol)
CCO.N=CCC1CC1 → NC(CCO)CC1CC1: 86 ± 1, -18 ± 1
C#CCC(C)=N.O → C#CCC(C)(N)O: 42 ± 1, -14 ± 1
CC(=N)S(C)(=O)=O.S → CC(NS)=S(C)(=O)O: 48 ± 1, 44 ± 1
C=P.CC(=N)N(C)C → C=C(NCP)N(C)C: 24 ± 1, -8 ± 1
C=CC=C.CC(=N)CC#N → C=C=CCC(C)(N)CC#N: 48 ± 1, -6 ± 1
CC=N.CN → CNC(C)N: 40 ± 1, -16 ± 1
C=[N+]=[N-].CC=N → C#[N+][N-]C(C)N: 30 ± 1, 5 ± 1
C#CCC=N.c1c[nH]cn1 → N=CC/C=C/C1C=NC=N1: 53 ± 1, -20 ± 1
C=[O+][O-].N=CCS → N=C(CS)COO: 16 ± 1, -55 ± 1
CC(=N)c1ccc(F)cc1.S → CC(=N)C1=C[C@@H](S)[C@H](F)C=C1: 67 ± 2, 15 ± 1
C#N.N=CCN → N=CN/C=C/N: 35 ± 1, -14 ± 1
CC(=N)CO.P → CC(N)(P)CO: 38 ± 1, -14 ± 1
C=CC(=C)OC.N=CCF → CO/C(C)=C/CC(F)C=N: 49 ± 2, -26 ± 1
C=COC.CC(=N)C1CC1 → COC(C)NC(C)=C1CC1: 50 ± 1, -5 ± 1
CBC.N=CCc1ccncc1 → CB(C)C1C=NCC=C1CC=N: 35 ± 1, -2 ± 1